Lowest calculated barriers found (gas phase, no zero-point energy; products apart; closed-shell steps only; from a machine-learned potential)

reaction, reaction energy, barrier (eV)
CCC(=S)CC >> C/C=C(/S)CC  +0.13 ± 0.02  2.42 ± 0.02
CCC(=S)CC >> C=C.CCC=S  +1.29 ± 0.02  3.02 ± 0.09